[1,3] shift of a group, calculated barrier and reaction energy (electronic energies, gas phase; closed-shell steps only; from a machine-learned potential)

barrier, reaction energy in kcal/mol
ClOC1=C2CCC2SOC1 | O=C1COS[C@@H]2CC[C@@]12Cl | 18.5 ± 2.2 | -46.7 ± 0.7
C=C(Cl)C(F)=C=O | C=C=C(F)C(=O)Cl | 34.7 ± 0.5 | -4.3 ± 0.5
ClC#CC1=N[C@@H]2C[C@H]12 | ClC#C[C@]12C[C@H]1C=N2 | 42.1 ± 2.1 | 2.3 ± 0.6
CC1=CCO[C@@]2(Cl)C[C@@]12C | CC1=C(C)[C@]2(Cl)C[C@H]1CO2 | 44.5 ± 0.7 | -14.6 ± 0.7
C=C/C(=N\CO)OC | C=CC(=O)N(C)CO | 54.3 ± 0.6 | -18.8 ± 0.6
NNC#CCOCF | C=C=C(NN)OCF | 56.6 ± 0.6 | -4.5 ± 0.6
CSC(C)/C=C\Cl | C/C=C\C(Cl)SC | 57.0 ± 0.5 | 2.0 ± 0.5
C=C(C=N)N(CC)CCC | CCCC/C(C=N)=N\CC | 87.7 ± 2.1 | -11.9 ± 0.7